Calculated reactions, lowest barriers found (electronic energies, gas phase; products apart; closed-shell steps only)

Reactant: COCCC(N)P(C)C
Product: COCCC=N.CPC
Reaction energy: 21.8 ± 0.6 kcal/mol
Barrier: 62.1 ± 0.6 kcal/mol

Reactant: COCCC(N)P(C)C
Product: COC/C=C/P(C)C.N
Reaction energy: 13.8 ± 0.6 kcal/mol
Barrier: 72.5 ± 0.6 kcal/mol

Reactant: COCCC(N)P(C)C
Product: CP1(C)(C)OCCC1N
Reaction energy: -3.0 ± 0.6 kcal/mol
Barrier: 76.2 ± 0.7 kcal/mol

Reactant: COCCC(N)P(C)C
Product: CCOC.CP(C)C=N
Reaction energy: 19.0 ± 0.6 kcal/mol
Barrier: 105.7 ± 0.6 kcal/mol

Reactant: NCC(N)CS
Product: N.N/C=C\CS
Reaction energy: 10.8 ± 0.4 kcal/mol
Barrier: 74.8 ± 0.4 kcal/mol

Reactant: NCC(N)CS
Product: C=C(N)CS.N
Reaction energy: 8.3 ± 0.4 kcal/mol
Barrier: 76.0 ± 0.5 kcal/mol

Reactant: NCC(N)CS
Product: C=S.NCCN
Reaction energy: 29.4 ± 0.4 kcal/mol
Barrier: 76.7 ± 0.4 kcal/mol

Reactant: NCC(N)CS
Product: C=CCN.NS
Reaction energy: 32.4 ± 0.4 kcal/mol
Barrier: 77.5 ± 0.4 kcal/mol

Reactant: NCC(N)CS
Product: CN.N=CCS
Reaction energy: 21.4 ± 0.5 kcal/mol
Barrier: 102.0 ± 0.4 kcal/mol

Reactant: NCC(N)CS
Product: N=C(CN)CS.[H][H]
Reaction energy: 27.4 ± 0.4 kcal/mol
Barrier: 102.2 ± 0.4 kcal/mol

Reactant: NCC(N)CS
Product: C=N.NCCS
Reaction energy: 24.3 ± 0.4 kcal/mol
Barrier: 103.2 ± 0.4 kcal/mol

Reactant: NCC(N)CS
Product: CS.N=CCN
Reaction energy: 19.9 ± 0.4 kcal/mol
Barrier: 103.7 ± 0.5 kcal/mol

Reactant: NCC(N)CS
Product: NC(N)CCS
Reaction energy: -2.5 ± 0.4 kcal/mol
Barrier: 109.9 ± 0.5 kcal/mol

Reactant: C=C(C)CC(N)CN
Product: C=C(C)C.N=CCN
Reaction energy: 17.5 ± 0.6 kcal/mol
Barrier: 51.5 ± 0.6 kcal/mol

Reactant: C=C(C)CC(N)CN
Product: CC1(C)CC(N)CN1
Reaction energy: -11.6 ± 0.6 kcal/mol
Barrier: 56.3 ± 0.6 kcal/mol

Reactant: C=C(C)CC(N)CN
Product: C=C(C)/C=C/CN.N
Reaction energy: 11.6 ± 0.6 kcal/mol
Barrier: 63.9 ± 0.6 kcal/mol

Reactant: C=C(C)CC(N)CN
Product: C=C(C)CC=N.CN
Reaction energy: 20.5 ± 0.6 kcal/mol
Barrier: 79.6 ± 2.1 kcal/mol

Reactant: C=C(C)CC(N)CN
Product: C[C@H]1CN[C@@H](CN)C1
Reaction energy: -10.2 ± 0.6 kcal/mol
Barrier: 81.4 ± 2.1 kcal/mol

Reactant: C=C(C)CC(N)CN
Product: CC1(C)CC(CN)N1
Reaction energy: 3.1 ± 0.6 kcal/mol
Barrier: 90.5 ± 0.6 kcal/mol

Reactant: CC(=O)CC(N)C1CC1
Product: C/C(O)=C/C(N)C1CC1
Reaction energy: 8.6 ± 0.6 kcal/mol
Barrier: 51.7 ± 0.6 kcal/mol

Reactant: CC(=O)CC(N)C1CC1
Product: C=CCC(N)CC(C)=O
Reaction energy: -4.4 ± 0.6 kcal/mol
Barrier: 72.5 ± 2.1 kcal/mol

Reactant: CC(=O)CC(N)C1CC1
Product: C=C(O)CC(N)C1CC1
Reaction energy: 12.1 ± 0.6 kcal/mol
Barrier: 72.5 ± 0.6 kcal/mol

Reactant: CC(=O)CC(N)C1CC1
Product: C=C(C)C(N)CC(C)=O
Reaction energy: -4.4 ± 0.6 kcal/mol
Barrier: 77.2 ± 2.1 kcal/mol